Lowest calculated barriers found (electronic energies, gas phase; relative to separate molecules)

C[Si@H]1O[C@@H]1F.OC1CC1=S
→ C[Si@@]1(S[C@H]2C[C@@H]2O)O[C@@H]1F: barrier 64 ± 3 kJ/mol; ΔE = -245 ± 3 kJ/mol  (addition)
→ C[Si@@]1(C(=S)CCO)O[C@@H]1F: barrier 141 ± 9 kJ/mol; ΔE = -226 ± 3 kJ/mol